Calculated reactions, lowest barriers found (gas phase, no zero-point energy; reactants and products apart; closed-shell steps only)

# CO/C(Br)=C/O.O=CC12ON1C(=S)CS2
1. CO[C@@H](Br)[C@H](O)C(=O)[C@@]12ON1C(=S)CS2; ΔE -28.1 ± 1.1 kcal/mol, barrier 45.8 ± 1.1 kcal/mol  (addition)

# CN[Si]1(O)CCC/C1=C/S
1. CN[Si@@]1(O)CCC[C@H]1C=S; ΔE -2.3 ± 0.7 kcal/mol, barrier 48.1 ± 0.7 kcal/mol
2. CN[Si@@]1(O)CCC[C@@H]1C=S; ΔE -1.6 ± 0.7 kcal/mol, barrier 49.7 ± 0.7 kcal/mol  ([1,3] hydrogen shift)
3. CCC/C(=C/S)[Si](=O)NC; ΔE 23.2 ± 0.7 kcal/mol, barrier 59.4 ± 0.7 kcal/mol
4. CCCC(=C/S)/[Si](O)=N/C; ΔE 35.8 ± 0.7 kcal/mol, barrier 76.4 ± 0.7 kcal/mol

# FPC1=NSS1.N=C1NC=C1F
1. N=C1NCC1(F)N1SS/C1=P\F; ΔE -25.0 ± 0.9 kcal/mol, barrier 20.2 ± 0.8 kcal/mol  (addition)
2. N=C1N[C@@H](N2SS/C2=P\F)[C@@H]1F; ΔE -26.1 ± 0.9 kcal/mol, barrier 22.0 ± 0.9 kcal/mol  (addition)

# CO[C@@H](O)[C@H](CN)C(N)=O
1. CO.NCC(C=O)C(N)=O; ΔE 16.8 ± 0.7 kcal/mol, barrier 45.2 ± 0.7 kcal/mol  (loss of methanol)
2. CO[C@H]1OC(=O)[C@H]1CN.N; ΔE 28.3 ± 0.7 kcal/mol, barrier 54.5 ± 0.7 kcal/mol  (loss of ammonia)
3. COC(O)CCN.N=C=O; ΔE 22.2 ± 0.7 kcal/mol, barrier 92.2 ± 0.7 kcal/mol  (loss of isocyanic acid)
4. C=N.COC(O)CC(N)=O; ΔE 25.0 ± 0.7 kcal/mol, barrier 106.7 ± 0.7 kcal/mol

# CS/C(N)=N/O.Clc1coc(Cl)n1
1. CSC(=[NH2+])N([O-])C1(Cl)COC(Cl)=N1; ΔE -0.3 ± 0.9 kcal/mol, barrier 38.5 ± 0.9 kcal/mol  (addition)

# CN1CC(O)(F)O1
1. CN1CC(=O)O1.F; ΔE -2.7 ± 0.5 kcal/mol, barrier 31.3 ± 0.5 kcal/mol  (loss of hydrogen fluoride)
2. CN(O)CC(=O)F; ΔE -17.1 ± 0.5 kcal/mol, barrier 39.8 ± 0.5 kcal/mol
3. C=NC.O=C(O)F; ΔE -38.4 ± 0.5 kcal/mol, barrier 41.9 ± 0.5 kcal/mol  (retro-[2+2] cycloaddition)
4. CN1C=C(O)O1.F; ΔE 30.1 ± 0.5 kcal/mol, barrier 59.4 ± 0.5 kcal/mol  (loss of hydrogen fluoride)